Lowest calculated barriers found (electronic energies, gas phase; relative to separate molecules; machine-learned potential, ±0.9 kcal/mol)

Start: C/C=C(\F)OC.N=C=C1ONS1

| product | barrier (kcal/mol) | reaction energy (kcal/mol) |
|---|---|---|
| CC[C@@](F)(OC)[C@]1(C#N)ONS1 | 18.2 | -58.4 |
| CC[C@@](F)(OC)[C@@]1(C#N)ONS1 | 21.3 | -58.2 |